Isomers, calculated energies in kcal/mol (electronic energies, gas phase; best shapes found; machine-learned potential, ±0.8 kcal/mol)

C[C@H](F)[C@@]1(S)OCC(C)(C)O1  0.0
CC(F)C(=S)OCC(C)(C)O  2.1
C=C(C)CO[C@](O)(S)[C@H](C)F  17.6
C/C(F)=C(\S)OCC(C)(C)O  18.0
C/C(F)=C(/S)OC(C)(C)CO  21.2